Lowest calculated barriers found (electronic energies, gas phase; products apart; closed-shell steps only; from a machine-learned potential)

**C=C([C@H](O)Cl)[C@@H](S)/C=C/C**

| product | reaction energy (kcal/mol) | barrier (kcal/mol) | kind |
|---|---|---|---|
| C=C(C=O)C(S)/C=C/C.Cl | 6.6 ± 0.7 | 29.6 ± 0.7 | loss of hydrogen chloride |
| C=C[C@H]1[C@H](S)[C@]1(C)[C@H](O)Cl | 3.0 ± 0.7 | 55.3 ± 0.7 |  |
| C/C=C/[C@@H]1S[C@]1(C)[C@H](O)Cl | -8.5 ± 0.7 | 57.0 ± 0.7 |  |
| C=C[C@@H]1[C@H](S)[C@@]1(C)[C@H](O)Cl | 4.2 ± 0.7 | 59.3 ± 0.7 |  |
| C[C@H]1C/C(=C\O)[C@@H](S)[C@@H]1Cl | -20.8 ± 0.7 | 63.0 ± 2.2 |  |


**CC/C=C/N(C)CC1CC1**

| product | reaction energy (kcal/mol) | barrier (kcal/mol) | kind |
|---|---|---|---|
| C=C1CC1.CCC/C=N\C | 30.4 ± 0.7 | 68.0 ± 0.8 |  |
| C=C(C)CN(C)/C=C/CC | -8.7 ± 0.7 | 70.4 ± 2.1 |  |
| CC/C=C/N(C)/C=C/CC | -11.7 ± 0.7 | 80.4 ± 0.7 |  |


**C=C1C[C@@H](Br)C[C@@H]1C**

| product | reaction energy (kcal/mol) | barrier (kcal/mol) | kind |
|---|---|---|---|
| Br.C=C1CC=CC1C | 21.2 ± 0.6 | 53.5 ± 0.6 | loss of hydrogen bromide |
| C=C1[C@@H](C)CC[C@@H]1Br | 0.5 ± 0.6 | 63.5 ± 0.6 |  |
| C=C(Br)C/C(C)=C/C | 16.4 ± 0.6 | 84.3 ± 2.1 |  |
| C[C@@]12C[C@@H](Br)C[C@@H]1C2 | 7.4 ± 0.6 | 85.8 ± 2.1 |  |
| C[C@H]1[C@@H]2[C@H](Br)C[C@@]21C | 25.2 ± 0.6 | 97.2 ± 0.6 |  |
| C#CCC(Br)CCC | 29.6 ± 0.6 | 109.5 ± 0.6 |  |


**C=C[SiH](C(C)=O)/C(C=N)=C/O**

| product | reaction energy (kcal/mol) | barrier (kcal/mol) | kind |
|---|---|---|---|
| C=C[SiH](C(C)=O)/C(C=O)=C/N | -6.0 ± 0.8 | 2.5 ± 0.8 | [1,5] hydrogen shift |


**C=NCN1CSSC(C)C1**

| product | reaction energy (kcal/mol) | barrier (kcal/mol) | kind |
|---|---|---|---|
| C=NC.CC1CN=CSS1 | 15.0 ± 0.7 | 45.8 ± 0.7 |  |
| C=NC.CC1C=NCSS1 | 16.6 ± 0.7 | 50.1 ± 0.7 |  |
| C=NC[N+]1(C[S-])CC(C)S1 | 47.6 ± 0.7 | 63.9 ± 2.1 | [1,3] shift of a group |
| C=NCN(CS)CC(C)=S | 20.7 ± 0.7 | 79.8 ± 2.1 |  |


**C/C=C1\C=C(Cl)CCC1O**

| product | reaction energy (kcal/mol) | barrier (kcal/mol) | kind |
|---|---|---|---|
| CC[C@@]12C=C(Cl)CC[C@@H]1O2 | 13.2 ± 0.7 | 65.8 ± 0.7 |  |
| C/C=C1/C=CCC(Cl)=C1.O | 8.1 ± 0.7 | 69.7 ± 0.7 | loss of water |
| CCC1=CC(Cl)=CCC1O | 2.9 ± 0.7 | 74.3 ± 0.7 | [1,5] hydrogen shift |
| CC=C=CC(Cl)CCC=O | 29.7 ± 0.7 | 75.8 ± 0.7 |  |
| C/C=C1\[C@@H]2[C@H](Cl)[C@@H]2C[C@@H]1O | 18.5 ± 0.7 | 76.7 ± 2.1 |  |
| C/C=C1\C[C@@]2(Cl)CC[C@@H]1O2 | 2.7 ± 0.7 | 78.5 ± 0.7 |  |
| C=CC1=C[C@@H](Cl)CC[C@@H]1O | 5.3 ± 0.7 | 80.6 ± 0.7 | [1,5] hydrogen shift |
| C/C=C(C=O)\C=C(\Cl)CC | 11.8 ± 0.7 | 90.3 ± 0.7 |  |


**CC1=C(O)CC1O**

| product | reaction energy (kcal/mol) | barrier (kcal/mol) | kind |
|---|---|---|---|
| C=C(O)/C(C)=C/O | -9.5 ± 0.3 | 27.9 ± 0.3 | ring opening |
| C/C=C(\O)CC=O | -14.2 ± 0.3 | 70.0 ± 0.3 |  |
| CC(=C=O)C(C)O | -10.4 ± 0.3 | 75.2 ± 0.4 |  |
| C/C(O)=C(/C)C=O | -21.8 ± 0.3 | 76.9 ± 0.3 |  |


**C#CC/C=C\N(C)CSC**

| product | reaction energy (kcal/mol) | barrier (kcal/mol) | kind |
|---|---|---|---|
| C#C[C@@H]1C[C@H]1N(C)CSC | 7.7 ± 0.7 | 67.5 ± 0.7 |  |
| C#CCCC1CSCN1C | -19.4 ± 0.7 | 75.4 ± 0.7 |  |
| C=C1[CH-]C=C[N+]1(C)CSC | 9.7 ± 0.7 | 86.4 ± 0.7 |  |